Calculated reactions, lowest barriers found (gas phase, electronic energies; reactants and products apart; closed-shell steps only)

From O=C(C[SiH3])OO
1. C=C(OO)O[SiH3]; barrier 160 ± 2 kJ/mol; ΔE +34 ± 2 kJ/mol
2. C=C=O.OO[SiH3]; barrier 194 ± 2 kJ/mol; ΔE +92 ± 2 kJ/mol
3. O=C(CO)O[SiH3]; barrier 240 ± 9 kJ/mol; ΔE -324 ± 2 kJ/mol
4. OOC1(O)C[SiH2]1; barrier 288 ± 2 kJ/mol; ΔE +176 ± 2 kJ/mol
From CP(C)CC(=O)OO.[N-]=[N+]=N
1. CP(C)CC(O)(N=[N+]=[N-])OO; barrier 146 ± 3 kJ/mol; ΔE +17 ± 3 kJ/mol
2. CP(C)(CC(=O)OO)=NN=N; barrier 228 ± 3 kJ/mol; ΔE -23 ± 3 kJ/mol
3. CP(C)(=N)CC(=O)OO.N#N; barrier 250 ± 9 kJ/mol; ΔE -282 ± 3 kJ/mol
From CCOCC(C)(C)C(C)OC
1. C=C.COC(C)C(C)(C)CO; barrier 298 ± 2 kJ/mol; ΔE +77 ± 2 kJ/mol
From O.O=C(CO)OO
1. OCC(O)(O)OO; barrier 169 ± 1 kJ/mol; ΔE -3 ± 1 kJ/mol
2. O=C(O)CO.OO; barrier 177 ± 1 kJ/mol; ΔE +9 ± 1 kJ/mol